Calculated relative energies of isomers, kJ/mol (electronic energies, gas phase; best shapes found; ±2 kJ/mol)

CC(C)c1cccc([O-])c1  0
CC(C)C1=CC=C/C1=C\[O-]  47
CC(C)c1[c-]c(O)ccc1  148
CC(C)c1cc[c-]c(O)c1  160
CC(C)c1[c-]ccc(O)c1  204
[CH2-]C(C)c1cccc(O)c1  236

---

C=C/C(=C\S)COC=O  0
C=C=C1COCOC1S  132
C=C=C(C=S)COCO  148
CC#CCOCOC=S  153

---

C1#[N+][SiH2]COCC1  0
N#CCC/C=[O+]\[SiH3]  1
N#CCC/[O+]=C/[SiH3]  140
[CH]OCCC#[N+][SiH3]  271

---

CC(O)/C=C1/CC(=O)C=CO1  0
CC(O)C=C=CC(=O)CC=O  91
CC1(O)C=C1/C=C(\O)CC=O  172